Calculated reactions (gas phase, electronic energies; closed-shell steps only; from a machine-learned potential)

CCC(=C/C#N)/C(Cl)=[N:1]/[PH:2]C → CC/C(=C/C#N)[C-](Cl)/[NH+:1]=[P:2]/C ([1,2] hydrogen shift): broken P2–H3; formed N1–H3; barrier 53.8 ± 0.8 kcal/mol

CCC(/C(Cl)=N/PC)=[CH:1]/C#[N:2] → CCC(/C(Cl)=N/PC)=[C:1]=C=[NH:2] (rearrangement): broken C1–H3; formed N2–H3; barrier 105.7 ± 0.8 kcal/mol

CO[C@H]1C[C@@H:1]2[CH2:2]C[C@H]1[NH:3]2 → CO[C@H]1C[CH:1]=[N:3][C@@H]1C[CH3:2] (rearrangement): broken C1–C2, N3–H4; formed C2–H4; barrier 82.0 ± 2.1 kcal/mol

CO[C@@H]1[C@H]2CC[C@@H:2]([CH2:1]1)[NH:3]2 → CO[C@H]([C@H]1CC[CH:2]=[N:3]1)[CH3:1] (rearrangement): broken C1–C2, N3–H4; formed C1–H4; barrier 82.6 ± 2.1 kcal/mol

C/C(=C/[NH:1]C)[CH2:2][SH:3] → CC(/C=[N:1]/C)=[CH2:2].[SH2:3] (loss of hydrogen sulfide): broken N1–H4, C2–S3; formed S3–H4; barrier 29.5 ± 0.5 kcal/mol

C[NH:1]/C=[C:2](/C)C[SH:3] → C/[N:1]=C/[CH:2](C)C[SH:3] (rearrangement): broken N1–H4, S3–H5; formed C2–H5, S3–H4; barrier 38.1 ± 0.5 kcal/mol

CN/[CH:1]=[C:2](/C)C[SH:3] → CN[CH2:1][C:2]1(C)C[S:3]1 (rearrangement): broken S3–H4; formed C1–H4, C2–S3; barrier 54.6 ± 0.5 kcal/mol

C/C(=C/[NH:1]C)[CH2:2]S → CC(/C=[N:1]/C)=[CH:2]\S.[H:3][H:4] (loss of hydrogen): broken N1–H3, C2–H4; formed H3–H4; barrier 62.5 ± 0.5 kcal/mol

C[CH:1]1C=C[CH2:2]O1 → C[c:1]1cc[cH:2]o1.[H:3][H:4] (loss of hydrogen): broken C1–H3, C2–H4; formed H3–H4; barrier 53.7 ± 0.3 kcal/mol

C[CH:1]1[CH:2]=C[CH2:3][O:4]1 → C[C:1]([CH2:2]C=[CH2:3])=[O:4] (rearrangement): broken C1–H5, C3–O4; formed C2–H5; barrier 65.4 ± 2.0 kcal/mol

C1=C[CH:2]([CH3:1])[O:3]C1 → C(=C/[CH:2]=[CH2:1])/C[OH:3] (rearrangement): broken C1–H4, C2–O3; formed O3–H4; barrier 67.0 ± 0.3 kcal/mol

C[CH:1]1C=[CH:2][CH2:3][O:4]1 → C/[CH:1]=C\[CH2:2][CH:3]=[O:4] (rearrangement): broken C1–O4, C3–H5; formed C2–H5; barrier 71.3 ± 2.0 kcal/mol

C1OC([CH3:1])[CH:2]=[CH:3]1 → C1O[C@@H]2[CH2:1][C@@H:2]2[CH2:3]1 (rearrangement): broken C1–H4; formed C1–C2, C3–H4; barrier 83.8 ± 0.3 kcal/mol